Calculated reaction path (electronic energies, gas phase; from a machine-learned potential, ±0.5 kcal/mol)

C#CC(F)CCN → C#C/C=C/CN.F (loss of hydrogen fluoride)

15
reactant, positions in Å
C 0.07 0.06 0.69
C -0.86 -0.29 -0.46
F -1.73 0.79 -0.66
C 0.97 1.24 0.36
N 1.87 0.89 -0.74
C -1.64 -1.49 -0.18
C -2.26 -2.49 0.08
H 0.68 -0.82 0.91
H -0.53 0.27 1.57
H -0.29 -0.40 -1.38
H 1.49 1.55 1.27
H 0.35 2.07 0.03
H 2.59 0.26 -0.42
H 2.34 1.71 -1.09
H -2.81 -3.37 0.30

15
transition state, 62.1 kcal/mol above the reactant
C 0.10 0.13 0.63
C -0.85 -0.26 -0.33
F -2.19 0.89 0.56
C 1.12 1.17 0.23
N 2.07 0.61 -0.73
C -1.52 -1.51 -0.28
C -2.02 -2.60 -0.27
H 0.41 -0.64 1.33
H -0.97 0.70 1.04
H -0.96 0.32 -1.24
H 1.59 1.56 1.14
H 0.61 2.00 -0.25
H 2.57 -0.16 -0.32
H 2.76 1.30 -0.98
H -2.48 -3.56 -0.25

15
product, 7.1 kcal/mol relative to the reactant
C 0.30 -0.18 0.09
C -0.84 -0.45 -0.58
F -1.69 1.40 1.92
C 1.11 1.05 -0.11
N 2.46 0.70 -0.53
C -1.62 -1.62 -0.38
C -2.31 -2.60 -0.23
H 0.66 -0.90 0.81
H -1.41 0.77 1.30
H -1.20 0.26 -1.32
H 1.08 1.64 0.81
H 0.66 1.66 -0.89
H 2.94 0.19 0.20
H 3.01 1.54 -0.69
H -2.91 -3.47 -0.10

Changing bonds at start, saddle and product (Å; atoms numbered as listed): C1–H9 1.09, 1.29, 2.30; C2–F3 1.39, 1.98, 3.22; F3–H9 2.58, 1.33, 0.92